Loss of ethanol, calculated barrier and reaction energy (electronic energies, gas phase; products apart; closed-shell steps only)

(barrier, reaction energy; kcal/mol)
- CCOC(N)(O)ON → CCO.NOC(N)=O: 35.6 ± 0.6, -5.0 ± 0.6
- CCNC(F)OCC → CC/N=C\F.CCO: 62.0 ± 0.6, 18.8 ± 0.6
- C=C(F)SCCOCC → C=CSC(=C)F.CCO: 65.8 ± 0.6, 16.9 ± 0.6
- CCOC(CO)CB(N)CN → CCO.NCB(N)/C=C/CO: 66.5 ± 0.8, 17.3 ± 0.8
- CC#CC(N)OCC → C=C=C=CN.CCO: 67.3 ± 0.6, 24.1 ± 0.6
- C=CC1(OCC)CCC1 → C=C=C1CCC1.CCO: 79.2 ± 0.4, 31.4 ± 0.4
- CCOC(=O)C(CC)C(C)C → CCC(=C=O)C(C)C.CCO: 85.0 ± 0.5, 42.1 ± 0.5